Hydrogen shift, carried by another molecule: 5 computed examples (gas phase, electronic energies; reactants and products apart; closed-shell steps only; from a machine-learned potential, ±3 kJ/mol)

barrier, reaction energy in kJ/mol
C=CC(=C)C.CC(=O)N/C=C/CCl>>C=CC(=C)C.CC(=O)/N=C/CCCl  286  32
C#[N+][O-].CS(=O)(=O)/C=C/CCl>>CS(=O)(=O)/C=C/CCl.[C-]#[N+]O  154  61
C#[N+][O-].CO/C=C\CCl>>CO/C=C\CCl.[C-]#[N+]O  184  61
C=CC(=C)OC.N/C=C/CCl>>C=CC(=C)OC.N=CCCCl  318  -6
C=C1OC1CF.CCPC(C)=O>>C=C(O)PCC.C=C1OC1CF  299  53